Calculated reaction path (gas phase, no zero-point energy; machine-learned potential, ±0.4 kcal/mol)

C=CC1(C#N)CNC1 → N#CC1=CCCNC1 ([1,3] shift of a group)

Reactant (Å):
C 0.504 1.672 -1.286
C -0.154 1.344 -0.178
C -0.565 -0.040 0.237
C -1.996 -0.073 0.529
N -3.128 -0.102 0.769
C -0.013 -1.216 -0.608
N 1.067 -1.468 0.383
C 0.364 -0.598 1.362
H 0.774 0.947 -2.040
H 0.784 2.698 -1.470
H -0.408 2.117 0.539
H 0.316 -0.982 -1.616
H -0.705 -2.053 -0.642
H 1.915 -1.008 0.078
H -0.174 -1.192 2.097
H 0.979 0.146 1.862

Transition state (Å), 47.6 kcal/mol above it:
C 0.232 1.518 -1.425
C -0.247 1.468 -0.179
C -0.810 0.279 0.490
C -2.058 0.476 1.127
N -3.103 0.585 1.633
C 0.689 -1.561 -0.867
N 1.183 -1.093 0.321
C 0.086 -0.747 1.181
H 0.191 0.651 -2.070
H 0.645 2.438 -1.816
H -0.263 2.389 0.398
H 1.348 -1.609 -1.720
H -0.158 -2.227 -0.810
H 1.864 -0.356 0.221
H -0.492 -1.649 1.391
H 0.456 -0.368 2.140

Product (Å), at -24.9 kcal/mol:
C -0.077 0.383 -1.460
C -0.551 1.171 -0.282
C -0.717 0.516 0.876
C -1.196 1.164 2.056
N -1.583 1.655 3.032
C 1.047 -0.619 -1.093
N 0.994 -1.128 0.281
C -0.303 -0.940 0.922
H -0.930 -0.185 -1.844
H 0.250 1.032 -2.269
H -0.771 2.226 -0.368
H 2.015 -0.141 -1.234
H 0.996 -1.456 -1.791
H 1.677 -0.632 0.836
H -1.043 -1.553 0.403
H -0.248 -1.296 1.948

Changing bonds at start, saddle and product (Å; atoms numbered as listed): C3–C6 1.55, 2.73, 2.88; C1–C6 3.01, 3.16, 1.55


CPCBr → C=[PH](C)Br ([1,2] shift of a group)

Reactant (Å):
C -0.356 0.160 -1.393
P 0.137 -1.109 -0.166
C 0.051 -0.148 1.396
Br 1.031 1.542 1.439
H -0.135 -0.211 -2.392
H -1.432 0.318 -1.325
H 0.158 1.106 -1.237
H 1.535 -1.027 -0.333
H -0.982 0.103 1.617
H 0.454 -0.739 2.213

Transition state (Å), 46.9 kcal/mol above it:
C -0.392 0.246 -1.390
P 0.288 -0.761 -0.078
C -0.256 -0.499 1.456
Br 1.694 1.692 0.999
H -0.152 -0.190 -2.356
H -1.473 0.284 -1.264
H 0.048 1.237 -1.275
H 1.638 -1.064 -0.187
H -1.224 -0.049 1.617
H 0.290 -0.902 2.295

Product (Å), at 9.6 kcal/mol:
C -0.328 0.430 -1.238
P 0.564 -0.152 0.216
C -0.441 -0.791 1.353
Br 2.042 1.616 0.517
H -0.040 -0.173 -2.097
H -1.391 0.294 -1.054
H -0.101 1.472 -1.435
H 1.557 -1.054 -0.142
H -1.383 -0.290 1.526
H -0.018 -1.356 2.172

Changing bonds at start, saddle and product (Å; atoms numbered as listed): C3–Br4 1.95, 2.97, 3.56; P2–Br4 3.23, 3.03, 2.32